Lowest calculated barriers found (gas phase, no zero-point energy; products apart; closed-shell steps only)

# C[C@H](CO)[C@H]1O[C@@H]1S

| product | barrier (kJ/mol) | reaction energy (kJ/mol) | kind |
|---|---|---|---|
| C[C@H](CO)[C@@H](O)C=S | 153 ± 2 | -60 ± 2 |  |
| C[C@H](CO)[C@H](S)C=O | 204 ± 3 | -85 ± 2 |  |
| C/C(=C\C(O)S)CO | 262 ± 2 | -46 ± 2 |  |
| CC(CO)COC=S | 272 ± 2 | -66 ± 2 |  |
| C=C(C)[C@H]1O[C@@H]1S.O | 307 ± 2 | 44 ± 2 | loss of water |

# B/C(=C\C(C)O)C(C)C

| product | barrier (kJ/mol) | reaction energy (kJ/mol) | kind |
|---|---|---|---|
| BC(/C=C/C)=C(C)C.O | 259 ± 3 | 37 ± 3 | loss of water |
| B/C(=C\C=C)C(C)C.O | 290 ± 3 | 48 ± 3 | loss of water |
| BC(=C=CC)C(C)C.O | 322 ± 3 | 81 ± 3 | loss of water |
| BC(=C)C(C)C.CC=O | 375 ± 3 | 59 ± 3 | loss of acetaldehyde |

# C=C(N)[C@](C)(Cl)C[C@H](C)F

| product | barrier (kJ/mol) | reaction energy (kJ/mol) | kind |
|---|---|---|---|
| C=C(N)/C(C)=C/C(C)F.Cl | 176 ± 3 | 75 ± 3 | loss of hydrogen chloride |
| C=C(N)C(=C)CC(C)F.Cl | 203 ± 3 | 79 ± 3 | loss of hydrogen chloride |
| C=CCC(C)(Cl)C(=C)N.F | 256 ± 3 | 73 ± 3 | loss of hydrogen fluoride |

# CC1(OC#CN)CS1

| product | barrier (kJ/mol) | reaction energy (kJ/mol) | kind |
|---|---|---|---|
| C=C(C)SC(N)=C=O | 135 ± 3 | -158 ± 2 |  |
| C=C1CS1.NC=C=O | 165 ± 2 | -9 ± 2 |  |
| CC(=S)CC(N)=C=O | 174 ± 2 | -153 ± 2 |  |
| CC1=CS1.NC=C=O | 196 ± 2 | 74 ± 2 |  |
| C/C(=C/S)OC#CN | 221 ± 9 | 5 ± 2 |  |
| C=C(CS)OC#CN | 222 ± 2 | 11 ± 2 |  |